[1,3] hydrogen shift, calculated (electronic energies, gas phase; closed-shell steps only; from a machine-learned potential)

(reaction energy, barrier; kcal/mol)
C=C(C(P)=S)C1CC1>>C=C(C(=P)S)C1CC1  0 ± 1  34 ± 1
CC(S)=C=C(C)C(C)C>>CC(=S)/C=C(/C)C(C)C  -14 ± 1  44 ± 1
CC1=C(F)N=C(O)C1N>>CC1=C(F)NC(=O)C1N  -10 ± 1  46 ± 1
NN/C=C\C(O)=C/F>>NN/C=C\C(=O)CF  -21 ± 1  48 ± 1
C=C(O)/C=C1/OCC(F)O1>>CC(=O)/C=C1/OCC(F)O1  -13 ± 1  53 ± 1
CC12CC1=C=CC=C2O>>CC12CC1=C=CCC2=O  -2 ± 1  59 ± 1
CN1SCC(=S)C1(C)C>>CN1SC=C(S)C1(C)C  2 ± 1  60 ± 1
C=C(N)O/C(C)=C/[SiH2]OC>>CO[SiH2]/C=C(\C)OC(C)=N  -10 ± 1  60 ± 1
CC/C(C)=N\SC(C)C>>C=C(CC)NSC(C)C  8 ± 1  65 ± 1
O=C1CCOC(Cl)=N1>>OC1=CCOC(Cl)=N1  13 ± 1  67 ± 1
C=C1C=NC(C)(C(C)=O)C1>>C=C1C=NC(C)(C(=C)O)C1  10 ± 1  71 ± 1
O=C(C=S)O/C=C/O>>O/C=C/OC(O)=C=S  34 ± 1  71 ± 2
COCCC(C)CC=O>>COCCC(C)/C=C/O  10 ± 1  74 ± 1
CSC1CC(Br)=CC(=O)O1>>CSC1CC(Br)=C=C(O)O1  54 ± 1  74 ± 1
CC1=CC(=S)C1=S>>CC1=C=C(S)C1=S  57 ± 1  76 ± 1